Calculated start, saddle point and product (electronic energies, gas phase; machine-learned potential, ±0.7 kcal/mol)

C=C=C(C)C(=C)NC(C)N=C → C=C=C(C)C(=N)CC/N=C/C ([3,3] sigmatropic shift)

25
reactant, positions in Å
C -2.21 -3.09 1.78
C -1.25 -2.37 1.25
C -0.28 -1.66 0.73
C 1.12 -2.22 0.65
C -0.55 -0.30 0.19
C -1.70 -0.02 -0.43
N 0.47 0.62 0.45
C 0.58 1.84 -0.31
C 1.63 2.72 0.31
N 0.98 1.53 -1.69
C 0.17 1.87 -2.60
H -2.82 -3.73 1.16
H -2.41 -3.06 2.84
H 1.80 -1.70 1.34
H 1.52 -2.11 -0.36
H 1.13 -3.27 0.91
H -2.45 -0.79 -0.54
H -1.94 0.97 -0.81
H 1.37 0.19 0.60
H -0.39 2.34 -0.29
H 2.60 2.21 0.31
H 1.36 2.96 1.34
H 1.74 3.64 -0.26
H 0.42 1.65 -3.64
H -0.78 2.37 -2.40

25
transition state, 25.4 kcal/mol above the reactant
C -2.16 -3.23 0.73
C -1.18 -2.37 0.70
C -0.20 -1.49 0.71
C 1.22 -1.91 1.00
C -0.49 -0.07 0.43
C -1.54 0.34 -0.43
N 0.45 0.84 0.68
C 0.66 2.00 -0.31
C 1.98 2.65 0.04
N 0.65 1.34 -1.55
C -0.63 1.06 -1.90
H -2.47 -3.76 -0.16
H -2.68 -3.44 1.66
H 1.58 -1.47 1.93
H 1.88 -1.59 0.19
H 1.28 -2.99 1.09
H -2.24 -0.44 -0.72
H -2.03 1.26 -0.13
H 1.31 0.49 1.06
H -0.17 2.70 -0.14
H 2.79 1.94 -0.15
H 2.00 2.96 1.08
H 2.13 3.52 -0.59
H -0.73 0.35 -2.71
H -1.32 1.90 -2.00

25
product, -11.7 kcal/mol relative to the reactant
C -1.67 -2.88 -0.77
C -0.84 -2.29 0.05
C 0.00 -1.70 0.87
C 1.23 -2.43 1.35
C -0.25 -0.33 1.37
C -1.33 0.49 0.72
N 0.40 0.20 2.34
C 0.45 2.56 -1.22
C 1.80 3.18 -1.38
N 0.31 1.35 -0.88
C -1.04 0.84 -0.74
H -1.55 -2.80 -1.84
H -2.51 -3.46 -0.39
H 1.19 -2.58 2.43
H 2.13 -1.85 1.13
H 1.31 -3.40 0.87
H -2.28 -0.04 0.76
H -1.42 1.41 1.30
H 1.11 -0.44 2.69
H -0.42 3.19 -1.43
H 2.57 2.46 -1.16
H 1.90 4.03 -0.70
H 1.93 3.56 -2.39
H -1.12 -0.06 -1.36
H -1.79 1.56 -1.09

Bond lengths, start to saddle to product (Å; atoms in order): N7-C8 1.44, 1.54, 4.27; C6-C11 3.43, 1.87, 1.53


CCC(N)(O)C1OCCO1 → CCC(=O)C1OCCO1.N (loss of ammonia)

23
reactant, positions in Å
C -2.31 -0.41 1.37
C -1.66 0.73 0.59
C -0.67 0.32 -0.50
N -1.36 -0.37 -1.57
O -0.07 1.48 -1.05
C 0.47 -0.52 0.07
O 1.40 -0.87 -0.93
C 2.52 -0.00 -0.77
C 2.54 0.20 0.73
O 1.16 0.18 1.07
H -1.57 -0.97 1.95
H -3.04 -0.01 2.07
H -2.84 -1.11 0.72
H -1.12 1.38 1.27
H -2.43 1.33 0.10
H -2.00 -1.07 -1.22
H -0.67 -0.84 -2.16
H -0.69 1.77 -1.74
H 0.06 -1.46 0.46
H 2.35 0.93 -1.30
H 3.40 -0.51 -1.15
H 2.95 1.16 1.03
H 3.07 -0.61 1.24

23
transition state, 39.2 kcal/mol above the reactant
C -2.27 -0.49 1.38
C -1.62 0.72 0.72
C -0.56 0.44 -0.34
N -1.21 -0.16 -1.62
O -0.06 1.55 -0.94
C 0.50 -0.58 0.13
O 1.39 -0.90 -0.91
C 2.46 0.04 -0.81
C 2.54 0.30 0.69
O 1.24 -0.03 1.18
H -1.56 -1.04 1.99
H -3.09 -0.18 2.02
H -2.67 -1.19 0.64
H -1.12 1.34 1.46
H -2.37 1.35 0.24
H -2.21 -0.33 -1.59
H -0.70 -0.95 -2.00
H -0.78 0.88 -1.94
H 0.04 -1.51 0.46
H 2.20 0.95 -1.35
H 3.35 -0.42 -1.22
H 2.76 1.34 0.92
H 3.27 -0.36 1.17

23
product, 6.7 kcal/mol relative to the reactant
C -2.13 -0.18 1.57
C -1.37 1.04 1.06
C -0.28 0.77 0.05
N -1.66 -0.65 -2.05
O 0.07 1.60 -0.76
C 0.49 -0.56 0.16
O 1.25 -0.82 -0.98
C 2.51 -0.16 -0.80
C 2.50 0.29 0.66
O 1.40 -0.42 1.23
H -1.49 -0.83 2.16
H -2.96 0.14 2.20
H -2.54 -0.75 0.73
H -0.89 1.56 1.89
H -2.04 1.76 0.59
H -2.23 -1.27 -2.61
H -0.70 -0.83 -2.28
H -1.85 0.29 -2.36
H -0.17 -1.40 0.36
H 2.58 0.69 -1.48
H 3.29 -0.89 -1.01
H 2.35 1.37 0.75
H 3.39 -0.00 1.21

Bond lengths, start to saddle to product (Å; atoms in order): C3-N4 1.45, 1.56, 2.88; O5-H18 0.96, 1.40, 2.82; N4-H18 2.25, 1.18, 1.01


CB1OCCC1(C)C=O → CB1OC=C(C)CCO1 ([1,3] shift of a group)

20
reactant, positions in Å
C 2.00 -1.39 0.02
B 1.00 -0.21 0.21
O 1.44 1.01 0.59
C 0.36 1.97 0.64
C -0.93 1.15 0.67
C -0.58 -0.15 -0.05
C -0.80 -0.09 -1.57
C -1.28 -1.35 0.51
O -1.87 -1.40 1.56
H 2.68 -1.18 -0.81
H 2.63 -1.50 0.91
H 1.52 -2.35 -0.18
H 0.50 2.59 1.52
H 0.43 2.60 -0.25
H -1.21 0.92 1.70
H -1.76 1.68 0.21
H -0.22 0.72 -2.02
H -1.85 0.09 -1.80
H -0.50 -1.02 -2.05
H -1.20 -2.26 -0.12

20
transition state, 22.7 kcal/mol above the reactant
C 1.86 -1.44 0.20
B 0.77 -0.42 0.69
O 1.17 0.80 1.23
C 0.38 1.88 0.78
C -0.97 1.28 0.39
C -0.71 -0.08 -0.29
C -0.89 -0.14 -1.79
C -1.03 -1.21 0.49
O -0.36 -1.26 1.58
H 2.47 -1.00 -0.60
H 2.54 -1.69 1.01
H 1.45 -2.38 -0.18
H 0.28 2.62 1.58
H 0.86 2.35 -0.08
H -1.56 1.13 1.29
H -1.53 1.92 -0.29
H -0.19 0.54 -2.27
H -1.90 0.16 -2.08
H -0.69 -1.13 -2.18
H -1.61 -2.09 0.18

20
product, -20.0 kcal/mol relative to the reactant
C 2.31 -1.53 1.82
B 1.32 -0.76 0.88
O 1.50 0.58 0.77
C 0.71 1.51 0.04
C -0.78 1.21 0.10
C -1.17 0.05 -0.77
C -2.23 0.28 -1.81
C -0.59 -1.14 -0.67
O 0.37 -1.51 0.24
H 3.34 -1.38 1.48
H 2.26 -1.13 2.84
H 2.11 -2.59 1.86
H 0.92 2.48 0.49
H 1.04 1.54 -1.00
H -1.05 1.03 1.15
H -1.32 2.10 -0.22
H -1.95 1.10 -2.47
H -3.18 0.56 -1.34
H -2.39 -0.60 -2.42
H -0.87 -1.97 -1.30

Changing bonds at start, saddle and product (Å; atoms numbered as listed): B2-C6 1.60, 1.81, 3.10; B2-O9 3.39, 1.66, 1.37